Isomers, calculated energies in kJ/mol (electronic energies, gas phase; best shapes found; ±3 kJ/mol)

Cc1c[nH]c2nscc12 < Cc1cnc2[nH]scc1-2 < C=C1C=NC2NSC=C12 < CC1=C2[CH-][S+]=NC2N=C1
0, 88, 171, 225

COC1=NCC(C)C1 < COC1(C)CCC=N1 < C/C=C/N=C(\C)OC < C=CC/N=C(\C)OC < C=C(OC)N1CC1C
0, 36, 59, 86, 174

Cc1cc(O)ncc1F < Cc1cc(=O)[nH]cc1F < CC1=C(F)C=NC(=O)C1 < C=C1CC(O)=NC=C1F < C=C(C)/C(F)=C\N=C=O < CC1=C(F)[C]NC(=O)C1
0, 11, 97, 110, 128, 215

C[C@H]1NNBC(=O)[C@@H]1C < CCC(C)N1NBC1=O < C[C@@H]1[C@@H](C)[C@]2(O)BNN12 < C[C@@H]1[C@@H](C)[C@]2(O)[BH2-]N=[N+]12
0, 90, 157, 309

C=N[C@@H]1C[C@@](C)(C#N)C1=O < C=NC(C=O)CC(=C)C#N < C=N[C]CC(C)(C#N)C=O < C=NC(=C=O)CC(C)=C=N
0, 6, 118, 123

O=C=C(/C=C/F)C(=O)O < O=C(O)C1=CC(F)C1=O < O=C1C2=C(O)O[C@@H](F)[C@H]12 < O=C1C(=C(O)O)/C1=C\F
0, 38, 222, 229

CC1SCSCC1=N < CC1=C(N)CSCS1 < C=C(N)C(C)SC=S < CC1=C([NH3+])[CH-]SCS1
0, 7, 60, 248

O=C1C=CC=N1 < N#C/C=C\C=O < [C-]#[N+]/C=C\C=O < [C]1N=CC=CO1
0, 5, 98, 212

C/C=C1\C=C(C)C(S)C1 < C=C(/C=C(/C)C=S)CC < CC/C(C)=C/C(C)=C=S < CCC1=CC(C)(C=S)C1 < CC[C@@H]1C[C@H]1C(C)=C=S
0, 71, 86, 117, 125

CC(O)(N/C=N/N)C(=N)N < CC(/C=N/N)(NO)C(=N)N < CC(/C=N/N)([NH2+][O-])C(=N)N
0, 178, 232